[R]NC(=S)NC(=O)OC ([1,3] hydrogen shift): computed barriers for 5 substituents R (gas phase, no zero-point energy; lowest routes found; ±0.6 kcal/mol)

R = trifluoromethyl: COC(=O)NC(=S)NC(F)(F)F → COC(=O)/N=C(/S)NC(F)(F)F

| R | barrier (kcal/mol) | reaction energy (kcal/mol) |
|---|---|---|
| acetyl | 33.4 | +8.8 |
| trifluoromethyl | 36.0 | +14.2 |
| H | 36.5 | +15.1 |
| methyl | 36.6 | +16.2 |
| silyl | 38.2 | +17.7 |